Computed reactions and their energies (electronic energies, gas phase; products apart; closed-shell steps only; ±3 kJ/mol)

Start: Nc1ccc(C2CSCS2)cc1
* [CH2-][S+]1SCC1c1ccc(N)cc1, ΔE 178 kJ/mol
* N=C1C=CC(C2CSCS2)=CC1, ΔE 111 kJ/mol


Start: CC(C)(C)C1CSCS1
* [CH2-][S+]1SCC1C(C)(C)C, ΔE 179 kJ/mol
* CC(C)(C)/C=C/SCS, ΔE 74 kJ/mol
* C=C(SCS)C(C)(C)C, ΔE 76 kJ/mol
* CC1CSCSC1(C)C, ΔE -3 kJ/mol
* C=S.CC(C)(C)C1CS1, ΔE 167 kJ/mol


Start: O=C(O)CC1CSCS1
* O=C(O)/C=C/CSCS, ΔE 79 kJ/mol
* C1=CSCS1.C=C(O)O, ΔE 205 kJ/mol
* O=C(O)C/C=C/SCS, ΔE 84 kJ/mol
* OC(O)=CC1CSCS1, ΔE 107 kJ/mol
* C=C(CC(=O)O)SCS, ΔE 85 kJ/mol
* O.O=C=CC1CSCS1, ΔE 162 kJ/mol
* CC1CSCS1.O=C=O, ΔE -20 kJ/mol


Start: O=CC1CSCS1
* C=C(C=O)SCS, ΔE 67 kJ/mol
* C1SS1.C=CC=O, ΔE 141 kJ/mol
* O/C=C1/CSCS1, ΔE 22 kJ/mol
* C1=CSCS1.C=O, ΔE 123 kJ/mol


Start: FC(F)C1CSCS1
* F[C@@H]1CSCS[C@@H]1F, ΔE 25 kJ/mol
* FC(F)=CCSCS, ΔE 105 kJ/mol
* C=C(SCS)C(F)F, ΔE 94 kJ/mol
* FC(F)/C=C/SCS, ΔE 85 kJ/mol


Start: FC1CSCS1
* C1=CSCS1.F, ΔE 48 kJ/mol
* F/C=C/SCS, ΔE 88 kJ/mol
* FCC1SCS1, ΔE 63 kJ/mol
* FCSCC=S, ΔE 81 kJ/mol